Easiest reactions found, calculated (electronic energies, gas phase; products apart; machine-learned potential)

# N[C@H]1CO[C@H](F)C1
→ F.NC1C=COC1: activation energy 2.28 ± 0.02 eV, ΔE = +0.81 ± 0.02 eV
→ FC1C=CCO1.N: activation energy 2.85 ± 0.02 eV, ΔE = +0.69 ± 0.02 eV
→ NC(CF)CC=O: activation energy 3.35 ± 0.02 eV, ΔE = +0.27 ± 0.02 eV
→ F.N[C@]12CO[C@H]1C2: activation energy 3.52 ± 0.02 eV, ΔE = +2.25 ± 0.02 eV
→ NC(/C=C\F)CO: activation energy 3.85 ± 0.02 eV, ΔE = +0.75 ± 0.02 eV
→ NC(/C=C/F)CO: activation energy 3.86 ± 0.02 eV, ΔE = +0.76 ± 0.02 eV
→ C=C(N)CC(O)F: activation energy 3.94 ± 0.02 eV, ΔE = +0.02 ± 0.02 eV

---

# C=CC(S/C=C/C(=O)OC)C(C)(C)C
→ COC(=O)C(C=S)C/C=C/C(C)(C)C: activation energy 1.13 ± 0.04 eV, ΔE = +0.07 ± 0.04 eV

---

# C=CC(OC(C)=O)S/C=C\P(C)C
→ CC(=O)OC/C=C/S/C=C\P(C)C: activation energy 1.82 ± 0.04 eV, ΔE = -0.05 ± 0.04 eV
→ C=C[C]S/C=C\P(C)C.CC(=O)O: activation energy 2.18 ± 0.04 eV, ΔE = +2.40 ± 0.04 eV
→ C=CC(OC(=C)O)S/C=C\P(C)C: activation energy 3.23 ± 0.04 eV, ΔE = +1.15 ± 0.04 eV

---

# C=C(C)C(=N)C(=C)N
→ CC1=C([NH-])C(=[NH2+])CC1: activation energy 1.54 ± 0.02 eV, ΔE = +0.31 ± 0.03 eV
→ C=C(C)C(=N)C(C)=N: activation energy 2.95 ± 0.02 eV, ΔE = -0.02 ± 0.02 eV
→ C=C(C)C1=NC1(C)N: activation energy 3.89 ± 0.02 eV, ΔE = +0.82 ± 0.02 eV

---

# C/C=C/C(F)(S)C(C)=N
→ CC#N.CC/C=C(\F)S: activation energy 2.08 ± 0.03 eV, ΔE = +0.33 ± 0.03 eV
→ C/C=C/[C@]1(F)S[C@]1(C)N: activation energy 2.33 ± 0.03 eV, ΔE = -0.03 ± 0.03 eV
→ CC[C@H]1S[C@]1(F)C(C)=N: activation energy 2.39 ± 0.03 eV, ΔE = -0.18 ± 0.03 eV
→ C=C[C@@H]1[C@@](C)(N)[C@@]1(F)S: activation energy 2.91 ± 0.03 eV, ΔE = +0.70 ± 0.03 eV
→ C=C(N)C(F)(S)/C=C/C: activation energy 2.98 ± 0.03 eV, ΔE = +0.12 ± 0.03 eV

---

# C=CCS/C=C/C(=O)O
→ C=CCC(C=S)C(=O)O: activation energy 1.41 ± 0.03 eV, ΔE = +0.17 ± 0.03 eV
→ C=CC.O=C(O)C=C=S: activation energy 2.01 ± 0.03 eV, ΔE = +1.00 ± 0.03 eV
→ O=C(O)C1CC=CSC1: activation energy 2.71 ± 0.03 eV, ΔE = -0.85 ± 0.03 eV
→ C=CCSC=C.O=C=O: activation energy 2.94 ± 0.03 eV, ΔE = -0.02 ± 0.03 eV
→ C=CCSC=C=C(O)O: activation energy 3.35 ± 0.03 eV, ΔE = +2.00 ± 0.03 eV

---

# C=CC(S/C=C/C=O)C(C)=O
→ CC(=O)/C=C/CC(C=O)C=S: activation energy 1.36 ± 0.03 eV, ΔE = +0.07 ± 0.03 eV
→ C=C/C=C(/C)OC(C=O)C=S: activation energy 1.76 ± 0.03 eV, ΔE = +1.02 ± 0.03 eV
→ C/C=C/C(C)=O.O=CC=C=S: activation energy 1.81 ± 0.03 eV, ΔE = +0.76 ± 0.03 eV
→ C=C/C=C(/C)O.O=CC=C=S: activation energy 2.23 ± 0.03 eV, ΔE = +1.19 ± 0.03 eV
→ C=C[C@H]1S[C@H](CC=O)OC1=C: activation energy 2.43 ± 0.03 eV, ΔE = +0.27 ± 0.03 eV
→ C=C=CC(C)=O.O=CCC=S: activation energy 2.60 ± 0.03 eV, ΔE = +1.55 ± 0.03 eV
→ C/C=C\S/C=C/C=O.C=C=O: activation energy 3.19 ± 0.03 eV, ΔE = +1.10 ± 0.03 eV
→ CC(=O)[C@H]1S[C@@H]2C=CO[C@@H]1C2: activation energy 4.00 ± 0.04 eV, ΔE = +3.31 ± 0.03 eV

---

# C[C@H]1C[C@](C)(O)C1(O)O
→ C[C@H]1C[C@](C)(O)C1=O.O: activation energy 1.98 ± 0.02 eV, ΔE = +0.48 ± 0.02 eV
→ CCCC(C)(O)C(=O)O: activation energy 2.85 ± 0.02 eV, ΔE = -1.11 ± 0.02 eV
→ C=C1CC(C)C1(O)O.O: activation energy 3.20 ± 0.02 eV, ΔE = +0.89 ± 0.02 eV
→ CC(=O)C(O)(O)C(C)C: activation energy 3.48 ± 0.02 eV, ΔE = -0.63 ± 0.02 eV
→ C=CC(O)(O)C(C)(C)O: activation energy 4.27 ± 0.02 eV, ΔE = -0.11 ± 0.02 eV